Isomers by computed energy, eV (gas phase, electronic energies; best shapes found)

C=C(N)CC(C=O)OC  0.00
COC1C=C(N)COC1  0.03 ± 0.03
C=C(/C=C(/N)CO)OC  0.20 ± 0.03

O[C@@H]1[C@@H](F)OCC1(F)F  0.00
O=CCOCC(F)(F)F  0.29 ± 0.03
O/C=C\OCC(F)(F)F  0.50 ± 0.03
O[C@@H](F)[C@@H]1OCC1(F)F  0.73 ± 0.03

O=C/C=[N+](/[O-])OCBr  0.00
O=[N+]([O-])/C=C\OCBr  0.04 ± 0.02
O=NO/C=C\OCBr  0.05 ± 0.02

CC#CC(=O)N=C=O  0.00
CC(=C=C=O)OC#N  1.31 ± 0.02
C=C(C#CO)OC#N  2.37 ± 0.02

C#C/C=C/OCCC#C  0.00
C#CC[C@@H]1O[C@H]1C=C=C  0.20 ± 0.02
C#CC[C@@H]1O[C@@H]1C=C=C  0.24 ± 0.02

CCC(N)/C(C)=N\O  0.00
CCC(=N)C(C)NO  0.29 ± 0.02
CC[C@@H](N)[C@@H](C)N=O  0.73 ± 0.02

CC(CN)N(O)C(=O)C=S  0.00
C[C@H]1CN[C@]2(O)[C@@H](S)ON12  0.16 ± 0.03
C[C@@H](CN)N1O[C@H](S)C1=O  0.22 ± 0.03

CSCO/C=C\CC=O  0.00
CSCO/C=C\C1CO1  0.95 ± 0.03
CSCOC=C=CCO  1.07 ± 0.03
C=[O+][CH-]/C=C\OCSC  2.57 ± 0.03

C=C1CC(=N)N(/C=C/C)C1  0.00
C=C(CC#N)C/N=C/CC  0.23 ± 0.03
C=C1CN=CC(C)C(=N)C1  0.33 ± 0.03
C=C(CC#N)CN/C=C/C  0.40 ± 0.03
C=C(CN/C=C/C)C1C=N1  2.32 ± 0.03

C=NCC(C#N)C(=O)F  0.00
O=C(F)C=C=NN1CC1  2.32 ± 0.03
OC(F)=C=C=NN1CC1  3.85 ± 0.03